Calculated reaction energies (gas phase, no zero-point energy; products apart; from a machine-learned potential)

Start: C=C(C)OC(F)(C=O)OCC

| product | reaction energy (kJ/mol) | kind |
|---|---|---|
| C=C1C[C@@H](O)[C@](F)(OCC)O1 | -66 ± 3 |  |
| CCO/C(F)=C/OCC(C)=O | 48 ± 3 | [3,3] sigmatropic shift |
| C=C1COCC(F)(OCC)O1 | -3 ± 3 |  |
| C=C(C)O/C(F)=C\O.CC=O | 105 ± 3 | loss of acetaldehyde |
| CCCC(C)=O.O=CC(=O)F | -52 ± 3 |  |
| CC(C)=O.CCO[C]F.[C-]#[O+] | 147 ± 3 |  |
| C=C=C.CCOC(O)(F)C=O | 111 ± 3 |  |


Start: CC1=CC(C)(Cl)P(C)C1

| product | reaction energy (kJ/mol) | kind |
|---|---|---|
| CC1=CC(C)=P(C)=C1.Cl | 50 ± 3 | loss of hydrogen chloride |
| C/C(Cl)=C\C1(C)CP1C | 92 ± 3 | [1,3] shift of a group |


Start: C=C(N)C(O)N=O

| product | reaction energy (kJ/mol) | kind |
|---|---|---|
| N/C(=C\O)CN=O | 4 ± 2 | [1,3] shift of a group |
| C=C=N.O/C=N/O | 50 ± 2 |  |
| C=C([NH-])C(O)[NH+]=O | 121 ± 9 | [1,4] hydrogen shift |
| C=C(N)/C(O)=[NH+]\[O-] | -33 ± 2 | [1,2] hydrogen shift |
| C=C(N)/C(O)=N\O | -82 ± 2 | [1,3] hydrogen shift |


Start: C=C([O-])[SiH3]

| product | reaction energy (kJ/mol) | kind |
|---|---|---|
| O=[C-]C[SiH3] | 110 ± 1 | [1,2] shift of a group |
| C=C(O)[SiH2-] | 53 ± 1 | [1,3] hydrogen shift |
| CC([O-])=[SiH2] | 6 ± 1 | [1,3] hydrogen shift |
| [CH-]=C(O)[SiH3] | 152 ± 1 | [1,3] hydrogen shift |


Start: CC[C@@H](C)[C@@](C)(F)NCN

| product | reaction energy (kJ/mol) | kind |
|---|---|---|
| C=N[C@](C)(F)[C@H](C)CC.N | 46 ± 3 | loss of ammonia |


Start: C[C@@]12C[C@@H]1C(=S)CC2=C(N)N

| product | reaction energy (kJ/mol) | kind |
|---|---|---|
| C[C@@]12C[C@@H]1C(=S)C/C2=C(/[NH-])[NH3+] | 183 ± 3 | [1,3] hydrogen shift |
| C[C@@]12C[C@@H]1C(=S)C/C2=C(\[NH-])[NH3+] | 185 ± 3 | [1,3] hydrogen shift |
| C=C(C(=N)N)[C@]1(C)C[C@@H]1C=S | 44 ± 3 |  |
| C.N=C(N)C1=C2CC2C(=S)C1 | 210 ± 3 | loss of methane |


Start: C=C(C=O)[C@@H](CCl)[C@](N)(O)F

| product | reaction energy (kJ/mol) | kind |
|---|---|---|
| C=C(C=O)C(CCl)C(N)=O.F | -13 ± 3 | loss of hydrogen fluoride |
| C=C(C=O)C(CCl)C(=O)F.N | 33 ± 3 | loss of ammonia |
| C=C1[C@@H](CCl)[C@@](N)(F)O[C@@H]1O | -4 ± 3 |  |
| C=C(C=O)C(CCl)C(=N)F.O | 78 ± 3 | loss of water |
| C/C(C=O)=C\CCl.N=C(O)F | 68 ± 3 |  |


Start: CC(Cl)(CN)N=C=O

| product | reaction energy (kJ/mol) | kind |
|---|---|---|
| C/C(CN)=N/C(=O)Cl | 42 ± 2 | [1,3] shift of a group |
| CC1(Cl)CNC(O)=N1 | -11 ± 2 |  |
| CC1(/N=C(/[O-])Cl)C[NH2+]1 | 178 ± 2 |  |
| C=C(Cl)CN.N#CO | 196 ± 2 |  |
| C/C(Cl)=C\N.N#CO | 179 ± 2 |  |
| NCC(CCl)N=C=O | 18 ± 2 |  |
| C=C(Cl)CN.N=C=O | 92 ± 2 | loss of isocyanic acid |
| C=N.CC(Cl)N=C=O | 116 ± 2 |  |